[1,4] hydrogen shift, calculated (electronic energies, gas phase; closed-shell steps only)

barrier, reaction energy in eV
C=C(O)/C(N)=C(\C)CC | C=C([O-])C(=[NH2+])C(C)CC | 1.59 ± 0.03 | 0.43 ± 0.03
CCc1c(N=O)csc1Cl | C/C=C1/C(Cl)=[S+]C/C1=N/[O-] | 4.95 ± 0.03 | 1.67 ± 0.09
C#CC(=C)SCCC | C#C[C-](C)/[S+]=C/CC | 3.22 ± 0.09 | 1.21 ± 0.02
COC(N)C(=N)C(=N)N | COC(N)C(=[NH2+])C(=N)[NH-] | 1.34 ± 0.03 | 1.11 ± 0.03
C=C[C@@H]1C(=C=O)[C@]2(F)C[C@H]1C2 | C=CC1=C([C]O)[C@]2(F)C[C@H]1C2 | 3.82 ± 0.04 | 2.33 ± 0.03
CN/C=C(\N)OC(C)(C)O | C/N=C/[C-]([NH3+])OC(C)(C)O | 1.77 ± 0.03 | 1.62 ± 0.03
O=C=C=C1C(Cl)CCN1S | O=C=CC1=[N+]([S-])CCC1Cl | 0.15 ± 0.03 | -0.62 ± 0.03
C/C=C(/CCC)N(N)CC | CCC/C(CC)=[N+](/[NH-])CC | 1.69 ± 0.03 | 0.30 ± 0.03
C=C=C1COC=C1S | C=CC1=C([S-])C=[O+]C1 | 1.31 ± 0.02 | -0.03 ± 0.09
CN[SiH](C#N)OC(C)=N | CN[Si](=C=[N-])OC(C)=[NH2+] | 1.90 ± 0.03 | 1.35 ± 0.03
C=CC(Br)/C(NC)=C(/N)N=N | C=CC(Br)/C(NC)=C(/[NH-])N=[NH2+] | 1.12 ± 0.04 | 0.75 ± 0.09
CCc1c(N=O)csc1Cl | C/C=C1/C(Cl)=[S+]C/C1=N\[O-] | 5.02 ± 0.09 | 1.56 ± 0.09